Computed barriers and reaction energies (electronic energies, gas phase; relative to separate molecules; machine-learned potential, ±0.9 kcal/mol)

C[NH:3]C.N#CCC1=C[C:1](=[O:2])OC1=O>>C[N:3](C)[C:1]1([OH:2])C=C(CC#N)C(=O)O1
broken N3–H4; formed C1–N3, O2–H4
Ea = 25.6 kcal/mol, ΔE -7.9 kcal/mol

C[NH:3]C.N#CC[C:2]1=[CH:1]C(=O)OC1=O>>C[N:3](C)[C:2]1(CC#N)C(=O)OC(=O)[CH2:1]1
broken N3–H4; formed C1–H4, C2–N3
Ea = 33.1 kcal/mol, ΔE -17.3 kcal/mol